[R]C1=CC1 with acetic acid (addition): calculated barriers against R (gas phase, electronic energies; relative to separate molecules; lowest routes found)

R = carbamoyl: CC(=O)O.NC(=O)C1=CC1 → CC(=O)OC1(C(N)=O)CC1

barrier, reaction energy (eV)
R = methyl, 0.98 ± 0.01, -1.67 ± 0.01
R = cyanomethyl, 1.01 ± 0.03, -1.75 ± 0.03
R = formyl, 1.05 ± 0.02, -1.80 ± 0.02
R = 4-chlorophenyl, 1.09 ± 0.04, -1.50 ± 0.04
R = carbamoyl, 0.97 ± 0.03, -1.78 ± 0.03
R = fluoromethyl, 1.00 ± 0.03, -1.74 ± 0.03
R = fluoro, 0.81 ± 0.02, -2.00 ± 0.02
R = acetoxy, 0.84 ± 0.02, -1.85 ± 0.02
R = isopropyl, 0.96 ± 0.02, -1.63 ± 0.02